Isomers by computed energy, kcal/mol (gas phase, electronic energies; best shapes found; ±0.6 kcal/mol)

C=C1CC(Cl)=C1CN < C#C/C(CN)=C(\C)Cl < C=C=C(CN)C(=C)Cl
0, 6, 7

C=N/C(N)=C(/C)C=O < C=NC(=N)/C=C\OC < CO/C=C1\CN=C1N < C#C/C(N)=N\COC < C=NC(N)=C=COC
0, 22, 24, 35, 41

CCC[C@H]1S[C@@H]1CC < CCC/C=C(\S)CC < CC/C=C/C(S)CC
0, 4, 5

CC1=C(C)[C@H](N)[C@@H](C)CC1 < CCCC/C(C)=C(/C)C=N < C=C(C)/C(C)=C(/N)C(C)C < C/C=C(\C)CCC(C)C=N ≈ C/C=C(/C)CCC(C)C=N < C=C[C@H](C)[C@@H](N)/C(C)=C/C
0, 15, 16, 18, 18, 24

BrCNC1=NCC1 < C=N/C(C)=N\CBr ≈ C=NC(=C)NCBr < C=[NH+]C(=C)[N-]CBr
0, 2, 2, 33

OCC1=C(F)OCC1 ≈ C=C(CO)C(=O)CF < C/C(CO)=C(/F)C=O < C=C(CO)C(F)C=O < C=C(CO)C1(F)CO1 < C[C@]1([C@@]2(F)CO2)CO1 ≈ C[C@]1([C@]2(F)CO2)CO1
0, 0, 2, 5, 19, 26, 26

C[C@H]1C(=S)N(C)C[C@H]1C < CC1=C([S-])[NH+](C)CC1C < C/N=C/[C@@H](C)[C@@H](C)C=S
0, 30, 33

CNC(=S)C(C)=S < C=C(S)C(=S)NC < C/N=C(\S)C(C)=S < C/N=C1\SCC1S < CNC1=C(S)CS1 < C=C(S)/C(S)=N\C < CN/C(S)=C1\CS1 < CNC1(S)CC1=S
0, 5, 11, 13, 20, 22, 32, 43

CC1=CC[C@]2(C=N1)C[C@H]2C=O < CC1=CCC(C(C)C=O)=C=N1 < CC1=N[C]C(C(C)C=O)=CC1 < CC1=NC2=C3C[C@H]1[C@H](O2)[C@@H]3C < CC1=NC2=C3C[C@H]1[C@H](O2)[C@H]3C < CC1=NC#CC[C@H]1[C@@H](C)C=O
0, 34, 42, 58, 59, 61

C/C(S)=N/CC(C)C < CC(C)/C=N/C(C)S < CC(C)=CNC(C)S < CC(C)/C=[NH+]/C(C)[S-]
0, 5, 7, 27